Isomers, calculated energies in kcal/mol (gas phase, no zero-point energy; best shapes found; ±0.7 kcal/mol)

CC(=O)OCOC(=S)CCO < CC(=O)OCOC1CCOS1 < CC(=O)OCOC1(S)CCO1 < CC1OCO/C(=C/CO)SO1
0, 15, 18, 39

CP(C)COC(=S)Cc1ccco1 < CP(CO)CC(=S)Cc1ccco1 < CP(C)COC(=S)/C=C1\C=CCO1 < CP(C)COC(=S)C=C=C/C=C\O
0, 5, 8, 36

CC1(N)CCC/C1=C\Br < CCC/C(=C\Br)C(C)=N < C=C(N)/C(=C/Br)CCC < CCCC1=C(N)CC1Br
0, 10, 12, 14

C=NO/C(C)=C(\Cl)C=O < C=NOC1COC=C1Cl < O=NCC1OCC=C1Cl < [CH]NOC1COC=C1Cl
0, 5, 12, 46